Computed reactions and their energies (gas phase, electronic energies; relative to the pair in contact; products in contact)

{
  "reactant": "NCC1CS1.[Br-]",
  "reactions_kj_mol": [
    {
      "product": "NCC([S-])CBr",
      "reaction_energy": 60,
      "error": 2
    },
    {
      "product": "N/C=C/CS.[Br-]",
      "reaction_energy": 6,
      "error": 2
    },
    {
      "product": "[CH2-]SC(Br)CN",
      "reaction_energy": 258,
      "error": 2
    }
  ]
}


{
  "reactant": "[Br-].c1csc(C2CS2)c1",
  "reactions_kj_mol": [
    {
      "product": "C=C(S)c1cccs1.[Br-]",
      "reaction_energy": -9,
      "error": 3
    }
  ]
}


{
  "reactant": "CC(C)C1CS1.[Br-]",
  "reactions_kj_mol": [
    {
      "product": "C=CC(C)C.[S-]Br",
      "reaction_energy": 85,
      "error": 3
    },
    {
      "product": "Br.CC(C)=CC[S-]",
      "reaction_energy": 115,
      "error": 2
    },
    {
      "product": "C=C(S)C(C)C.[Br-]",
      "reaction_energy": -37,
      "error": 2
    }
  ]
}


{
  "reactant": "N#Cc1ccc(C2CS2)cc1.[Br-]",
  "reactions_kj_mol": [
    {
      "product": "C=C(S)c1ccc(C#N)cc1.[Br-]",
      "reaction_energy": 4,
      "error": 4
    }
  ]
}


{
  "reactant": "C#CCC1CS1.[Br-]",
  "reactions_kj_mol": [
    {
      "product": "C#CCC=C.[S-]Br",
      "reaction_energy": 108,
      "error": 3
    },
    {
      "product": "C#C/C=C/CS.[Br-]",
      "reaction_energy": -21,
      "error": 2
    },
    {
      "product": "C#CCC(Br)C[S-]",
      "reaction_energy": 43,
      "error": 2
    }
  ]
}


{
  "reactant": "NC(=O)C1CS1.[Cl-]",
  "reactions_kj_mol": [
    {
      "product": "NC(=O)C([S-])CCl",
      "reaction_energy": -1,
      "error": 2
    },
    {
      "product": "NC(=O)C(Cl)C[S-]",
      "reaction_energy": 10,
      "error": 2
    },
    {
      "product": "C=CC(N)=O.[S-]Cl",
      "reaction_energy": 48,
      "error": 2
    },
    {
      "product": "NC(=O)/C=C/S.[Cl-]",
      "reaction_energy": -23,
      "error": 2
    }
  ]
}